Calculated start, saddle point and product (electronic energies, gas phase; machine-learned potential, ±2 kJ/mol)

CC1=CC1(Cl)CO → C=C1C=C1CO.Cl (loss of hydrogen chloride)

Reactant (Å):
C -0.805 -1.884 -0.745
C -0.760 -0.716 0.148
C -1.110 -0.048 1.212
C -0.246 0.655 0.256
Cl -1.005 1.909 -0.837
C 1.197 1.027 0.477
O 1.946 1.007 -0.720
H -1.408 -2.685 -0.325
H -1.230 -1.582 -1.702
H 0.203 -2.247 -0.936
H -1.670 0.033 2.125
H 1.643 0.281 1.133
H 1.257 2.004 0.964
H 1.523 1.620 -1.327

Transition state (Å), 119 kJ/mol above it:
C -0.845 -1.611 -0.880
C -0.592 -0.957 0.303
C -0.988 -0.344 1.494
C 0.144 0.069 0.916
Cl -0.965 1.122 -2.019
C 1.281 1.008 0.753
O 1.856 0.916 -0.514
H -1.700 -2.269 -0.935
H -1.061 -0.357 -1.479
H 0.013 -1.865 -1.490
H -1.726 -0.223 2.266
H 2.047 0.763 1.489
H 0.912 2.013 0.980
H 1.159 1.106 -1.164

Product (Å), at +97 kJ/mol:
C -0.811 -1.843 -0.761
C -0.614 -0.998 0.257
C -0.995 -0.341 1.467
C 0.116 0.069 0.874
Cl -1.020 1.270 -2.178
C 1.275 0.991 0.790
O 1.908 0.958 -0.465
H -1.666 -2.502 -0.771
H -1.126 0.064 -1.690
H -0.061 -1.950 -1.530
H -1.693 -0.239 2.277
H 2.019 0.686 1.526
H 0.941 1.997 1.057
H 1.261 1.208 -1.133

Bond lengths, start to saddle to product (Å; atoms in order): C1-H9 1.09, 1.41, 2.14; C4-Cl5 1.83, 3.31, 3.47; Cl5-H9 3.60, 1.58, 1.31


C/C(=C/N(C)F)CN → C/N=C/C(C)=C/N.F (loss of hydrogen fluoride)

Reactant (Å):
C -0.842 1.992 0.766
C -0.359 0.806 -0.007
C 0.892 0.359 0.136
N 1.355 -0.795 -0.554
C 2.178 -1.630 0.304
F 2.324 -0.269 -1.509
C -1.355 0.146 -0.918
N -2.381 -0.520 -0.106
H -0.105 2.323 1.494
H -1.054 2.819 0.086
H -1.770 1.745 1.278
H 1.605 0.859 0.788
H 1.518 -2.056 1.059
H 2.606 -2.430 -0.291
H 2.972 -1.058 0.791
H -0.836 -0.521 -1.606
H -1.852 0.925 -1.499
H -1.976 -1.337 0.333
H -3.126 -0.855 -0.702

Transition state (Å), 111 kJ/mol above it:
C -1.010 1.492 1.342
C -0.475 0.350 0.572
C 0.888 0.019 0.613
N 1.287 -0.938 -0.182
C 2.704 -1.074 -0.396
F 0.900 -0.062 -2.035
C -1.254 -0.292 -0.464
N -2.622 0.162 -0.586
H -0.258 1.938 1.986
H -1.411 2.234 0.650
H -1.862 1.163 1.940
H 1.587 0.673 1.135
H 3.027 -1.989 0.104
H 2.850 -1.191 -1.466
H 3.282 -0.222 -0.031
H -1.076 -1.374 -0.459
H -0.577 -0.042 -1.364
H -3.240 -0.362 0.018
H -2.946 0.019 -1.531

Product (Å), at -239 kJ/mol:
C -1.146 1.370 1.502
C -0.618 0.455 0.432
C 0.815 0.262 0.330
N 1.423 -0.481 -0.517
C 2.870 -0.536 -0.455
F 0.394 -1.964 -2.331
C -1.469 -0.164 -0.419
N -2.822 0.007 -0.401
H -0.338 1.762 2.118
H -1.676 2.226 1.076
H -1.840 0.854 2.171
H 1.411 0.817 1.061
H 3.188 -1.573 -0.357
H 3.287 -0.152 -1.385
H 3.271 0.043 0.381
H -1.105 -0.819 -1.198
H 0.790 -1.400 -1.648
H -3.254 0.439 0.395
H -3.388 -0.642 -0.912

Bond lengths, start to saddle to product (Å; atoms in order): N4-F6 1.46, 2.09, 2.56; C7-H17 1.09, 1.15, 2.85; F6-H17 4.34, 1.62, 0.97